Easiest reactions found, calculated (electronic energies, gas phase; products apart; closed-shell steps only; from a machine-learned potential)

Start: C#CC(S)C1=C(C)[SiH2]CC1
- C=C1[SiH2]CC[C@]12C(=C)[C@H]2S: Ea = 50.0 ± 0.7 kcal/mol   ΔE = +4.5 ± 0.7 kcal/mol
- C#C[C@H]1S[C@]12CC[SiH2][C@@H]2C: Ea = 52.5 ± 0.7 kcal/mol   ΔE = -1.8 ± 0.7 kcal/mol
- C=C1SC1C1=C(C)[SiH2]CC1: Ea = 60.0 ± 0.7 kcal/mol   ΔE = -13.4 ± 0.7 kcal/mol
- SC1=CC2=C(CC1)[SiH2]CC2: Ea = 74.7 ± 0.7 kcal/mol   ΔE = -41.6 ± 0.7 kcal/mol

Start: CC/C(CO)=C(/CO)SC
- CCC(CO)/C(C[O-])=[S+]/C: Ea = 53.8 ± 0.7 kcal/mol   ΔE = +44.2 ± 0.7 kcal/mol
- CC[C@]1(CO)S[C@@]1(C)CO: Ea = 65.9 ± 2.1 kcal/mol   ΔE = -5.8 ± 0.7 kcal/mol
- C=C(SC)/C(=C/O)CC.O: Ea = 68.1 ± 0.7 kcal/mol   ΔE = +5.9 ± 0.7 kcal/mol
- C.C/C=C(/CO)C(=S)CO: Ea = 71.3 ± 0.7 kcal/mol   ΔE = +13.8 ± 0.7 kcal/mol
- CC[C@H]1[C@H](O)[C@@]1(CO)SC: Ea = 74.3 ± 0.7 kcal/mol   ΔE = +5.2 ± 0.7 kcal/mol
- CCC(=C=CO)CO.CS: Ea = 89.4 ± 0.7 kcal/mol   ΔE = +34.9 ± 0.7 kcal/mol

Start: C=CC[C@]1(C)C[C@H](F)CNS1
- C=C1CC(F)CNS1.C=CC: Ea = 59.3 ± 0.8 kcal/mol   ΔE = +25.4 ± 0.8 kcal/mol

Start: N#CC/C=C/S
- N=C1CC1C=S: Ea = 53.2 ± 0.4 kcal/mol   ΔE = +35.5 ± 0.4 kcal/mol
- N#CCCC=S: Ea = 57.6 ± 0.4 kcal/mol   ΔE = -0.2 ± 0.4 kcal/mol
- SC1C=CC=N1: Ea = 75.6 ± 2.0 kcal/mol   ΔE = +2.0 ± 0.4 kcal/mol
- N#C/C=C\C=S.[H][H]: Ea = 77.6 ± 0.4 kcal/mol   ΔE = +31.6 ± 0.4 kcal/mol
- C#CS.C=C=N: Ea = 84.6 ± 0.4 kcal/mol   ΔE = +64.3 ± 0.4 kcal/mol
- C#CCC#N.S: Ea = 91.9 ± 0.5 kcal/mol   ΔE = +36.7 ± 0.4 kcal/mol

Start: CC[C@](C)(O)[C@@H](C)OC=S
- CC[C@]1(C)O[C@H](S)O[C@@H]1C: Ea = 34.2 ± 0.7 kcal/mol   ΔE = -2.7 ± 0.7 kcal/mol
- C=CC(C)(O)CC.O=CS: Ea = 47.3 ± 0.7 kcal/mol   ΔE = +15.9 ± 0.7 kcal/mol
- CC[C@](C)(OC=S)[C@@H](C)O: Ea = 64.3 ± 0.7 kcal/mol   ΔE = +3.5 ± 0.7 kcal/mol
- C=C(CC)C(C)OC=S.O: Ea = 69.5 ± 0.7 kcal/mol   ΔE = +14.1 ± 0.7 kcal/mol
- CC/C(C)=C(/C)OC=S.O: Ea = 73.1 ± 0.7 kcal/mol   ΔE = +14.4 ± 0.7 kcal/mol
- CC.CC(=O)C(C)OC=S: Ea = 85.0 ± 0.7 kcal/mol   ΔE = +14.6 ± 0.7 kcal/mol
- CCC(C)=O.CCOC=S: Ea = 88.3 ± 0.7 kcal/mol   ΔE = +9.1 ± 0.7 kcal/mol
- C[C@@H](O)[C@@](C)(O)CCC=S: Ea = 100.3 ± 0.7 kcal/mol   ΔE = +3.2 ± 0.7 kcal/mol

Start: [SiH3]/C=C\S
- C1=CS[SiH2]1.[H][H]: Ea = 47.3 ± 0.3 kcal/mol   ΔE = +9.4 ± 0.3 kcal/mol
- [H][H].[SiH2]=CC=S: Ea = 47.8 ± 0.3 kcal/mol   ΔE = +45.2 ± 0.3 kcal/mol
- [SiH3]CC=S: Ea = 51.8 ± 0.3 kcal/mol   ΔE = -2.7 ± 0.3 kcal/mol
- C#C[SiH3].S: Ea = 89.2 ± 2.0 kcal/mol   ΔE = +26.9 ± 0.3 kcal/mol